Calculated reactions (gas phase, electronic energies; products apart; closed-shell steps only; machine-learned potential)

CC(C=N)CC1=C[N:1](C)[CH2:2]1>>CC(C=N)CC(/C=[N:1]/C)=[CH2:2]
broken N1–C2
ΔE -18.6 ± 0.7 kcal/mol; barrier 29.5 ± 0.7 kcal/mol

CC(CC1=[CH:3]N(C)[CH2:4]1)[CH:1]=[NH:2]>>C[C@H]1CC2=[CH:4]N(C)[C@H:3]2[C@H:1]1[NH2:2]
broken C4–H5; formed C1–C3, N2–H5
ΔE -3.0 ± 0.7 kcal/mol; barrier 45.7 ± 0.8 kcal/mol

CC(C=N)CC1=[CH:1][N:2]([CH3:3])C1>>CC(C=N)CC(C[N:2]=[CH2:3])=[CH2:1]
broken C1–N2, C3–H4; formed C1–H4
ΔE -14.3 ± 0.7 kcal/mol; barrier 70.8 ± 2.1 kcal/mol

CN1C[C:2](C[CH:1](C)C=N)=[CH:3]1>>CN1C[C:2]2(C[C:1]2(C)C=N)[CH2:3]1
broken C1–H4; formed C1–C2, C3–H4
ΔE 1.1 ± 0.7 kcal/mol; barrier 71.7 ± 2.1 kcal/mol

* * *

C[C@H]1C[C:1](=[O:2])[C@@H]1[SiH2:3][SH:4]>>C[C@H]1C[C@@H:1]([OH:2])[C@@H]1[SiH:3]=[S:4]
broken Si3–H5, S4–H6; formed C1–H5, O2–H6
ΔE 10.5 ± 0.6 kcal/mol; barrier 41.5 ± 0.6 kcal/mol

C[C@H:1]1[CH2:2][C:3](=O)[C@@H:4]1[SiH2]S>>C/[CH:1]=[CH:4]/[SiH2]S.O=[C:3]=[CH2:2]
broken C1–C2, C3–C4
ΔE 26.2 ± 0.6 kcal/mol; barrier 49.7 ± 0.6 kcal/mol

C[C@@H]1[C@@H]([SiH2][SH:3])[C:2](=O)[CH2:1]1>>CC(C([SiH2][S-:3])[C:2]#[O+])[CH3:1]
broken C1–C2, S3–H4; formed C1–H4
ΔE 16.2 ± 0.6 kcal/mol; barrier 54.7 ± 0.6 kcal/mol

C[C@@H]1CC(=O)[C@H:1]1[SiH2:2][SH:3]>>CC1CC(=O)[CH2:1]1.[SiH2:2]=[S:3]
broken C1–Si2, S3–H4; formed C1–H4
ΔE 30.7 ± 0.6 kcal/mol; barrier 58.7 ± 0.6 kcal/mol

C[C@H]1CC(=[O:1])[C@@H:2]1[SiH2]S>>CC1CC([OH:1])=[C:2]1[SiH2]S
broken C2–H3; formed O1–H3
ΔE 12.3 ± 0.6 kcal/mol; barrier 75.0 ± 0.6 kcal/mol

* * *

c1ccc(Oc2cc[c:1]([CH2:2][OH:3])s2)cc1>>[CH2:2]=[O:3].c1ccc(Oc2cc[cH:1]s2)cc1
broken C1–C2, O3–H4; formed C1–H4
ΔE 19.9 ± 1.0 kcal/mol; barrier 78.1 ± 1.0 kcal/mol

O[CH2:3][c:2]1ccc(Oc2ccccc2)[s:1]1>>O/[CH:3]=[CH:2]\C=C/C(Oc1ccccc1)=[S:1]
broken S1–C2, C3–H4; formed C2–H4
ΔE 14.7 ± 1.0 kcal/mol; barrier 85.4 ± 1.0 kcal/mol

* * *

Nc1ccc(S([CH3:1])=[O:2])s1>>Nc1ccc([S+]([CH2-:1])[OH:2])s1
broken C1–H3; formed O2–H3
ΔE 28.4 ± 0.7 kcal/mol; barrier 51.6 ± 0.6 kcal/mol

CS(=O)c1c[cH:1]c([NH2:2])s1>>CS(=O)C1=C[CH2:1]C(=[NH:2])S1
broken N2–H3; formed C1–H3
ΔE 9.1 ± 0.6 kcal/mol; barrier 76.5 ± 0.6 kcal/mol

N[c:1]1cc[c:2](S(=O)[CH3:3])s1>>N[CH:1]1C=C[C:2]2(S1)S(=O)[CH2:3]2
broken C3–H4; formed C1–H4, C2–C3
ΔE 16.5 ± 0.6 kcal/mol; barrier 77.8 ± 0.6 kcal/mol

CS([c:3]1c[cH:1]c(N)[s:2]1)=[O:4]>>C[S+]1[C-:3]=C[CH:1](C(N)=[S:2])[O:4]1
broken S2–C3; formed C1–O4
ΔE 49.1 ± 0.6 kcal/mol; barrier 91.8 ± 2.1 kcal/mol

C[S:4](c1s[c:3](N)[cH:2][cH:1]1)=[O:5]>>C[S:4]C1=[CH:1][C:3](N)([CH:2]=[O:5])S1
broken C1–C2, S4–O5; formed C1–C3, C2–O5
ΔE 5.8 ± 0.6 kcal/mol; barrier 96.2 ± 0.7 kcal/mol

* * *

C[C@@H]1C(=O)C[C@:2]2([CH2:1]1)[NH:3][C@@H:4]2C>>C[C@@H]1C(=O)C[C:2](=[NH:3])[C@H:4](C)[CH2:1]1
broken C1–C2, N3–C4; formed C1–C4
ΔE -20.6 ± 0.7 kcal/mol; barrier 67.4 ± 2.1 kcal/mol

C[C@H]1C[C@@:1]2([C@@H](C)[NH:4]2)[CH2:2]C1=[O:3]>>C[C@@H](C[C:1]1=[N:4][C@@H]1C)C(=[CH2:2])[OH:3]
broken C1–C2, N4–H5; formed O3–H5
ΔE 30.5 ± 0.7 kcal/mol; barrier 68.0 ± 0.7 kcal/mol

C[C@H]1C[C@@]2(CC1=O)[NH:1][C@@H:2]2[CH3:3]>>C[C@H]1C[C@@]([NH2:1])([CH:2]=[CH2:3])CC1=O
broken N1–C2, C3–H4; formed N1–H4
ΔE -9.9 ± 0.7 kcal/mol; barrier 68.5 ± 0.7 kcal/mol

C[C@@H]1C(=O)C[C@:2]2([C@@H](C)[NH:3]2)[CH2:1]1>>C[C@@H]1C(=O)C[C:2]([C@@H](C)[NH2:3])=[CH:1]1
broken C1–H4, C2–N3; formed N3–H4
ΔE -11.3 ± 0.7 kcal/mol; barrier 71.4 ± 0.7 kcal/mol

C[C@@H]1C(=O)C[C@:2]2([C@@H](C)[NH:3]2)[CH2:1]1>>CC(C(=O)C[C:2]1=[N:3]C1C)[CH3:1]
broken C1–C2, N3–H4; formed C1–H4
ΔE 22.3 ± 0.7 kcal/mol; barrier 101.6 ± 0.7 kcal/mol

C[C@H]1C[C@@:1]2([C@@H](C)[NH:3]2)[CH2:2]C1=O>>C[C@@H](C[C:1]1=[N:3][C@@H]1C)C(=O)[CH3:2]
broken C1–C2, N3–H4; formed C2–H4
ΔE 19.7 ± 0.7 kcal/mol; barrier 101.8 ± 0.7 kcal/mol

* * *

CC[C@H:3]([C@H:2](N)N=[CH2:1])[CH3:4]>>CC[CH:3]=[CH2:4].N/[CH:2]=N/[CH3:1]
broken C2–C3, C4–H5; formed C1–H5
ΔE 15.2 ± 0.6 kcal/mol; barrier 54.0 ± 0.6 kcal/mol

C=N[C@@H:1]([NH2:2])[C@H:3](C)CC>>C=N[CH:1]=[NH:2].CC[CH2:3]C
broken C1–C3, N2–H4; formed C3–H4
ΔE 18.1 ± 0.6 kcal/mol; barrier 102.8 ± 0.6 kcal/mol

* * *

C([CH2:3][CH:2]1OCC1=[CH2:1])=[O:4]>>C(=[CH2:3])[O:4][CH2:1]C1=[CH:2]OC1
broken C2–C3; formed C1–O4
ΔE 21.0 ± 0.3 kcal/mol; barrier 50.1 ± 0.4 kcal/mol

C=C1C[O:1][CH:2]1[CH2:3]C=O>>C=C(C[OH:1])/[CH:2]=[CH:3]/C=O
broken O1–C2, C3–H4; formed O1–H4
ΔE -17.7 ± 0.3 kcal/mol; barrier 52.8 ± 0.3 kcal/mol

C=C1C[O:1][CH:2]1[CH2:3]C=O>>C=C(C[OH:1])/[CH:2]=[CH:3]\C=O
broken O1–C2, C3–H4; formed O1–H4
ΔE -12.9 ± 0.3 kcal/mol; barrier 55.4 ± 0.3 kcal/mol

O=C[CH2:3]C1OC[C:2]1=[CH2:1]>>O=C[C@H:3]1[C@@H]2OC[C@@:2]21[CH3:1]
broken C3–H4; formed C1–H4, C2–C3
ΔE 6.9 ± 0.3 kcal/mol; barrier 70.8 ± 2.0 kcal/mol

O=[CH:3]CC1OC[C:2]1=[CH2:1]>>O=[C:3]1C[C@@H]2OC[C@H:2]2[CH2:1]1
broken C3–H4; formed C1–C3, C2–H4
ΔE 1.6 ± 0.3 kcal/mol; barrier 78.6 ± 0.3 kcal/mol

C=C1CO[CH:1]1[CH2:2][CH:3]=[O:4]>>C=C1CO[C:1]1=[CH2:2].[CH:3][OH:4]
broken C1–H5, C2–C3; formed O4–H5
ΔE 81.8 ± 0.3 kcal/mol; barrier 88.6 ± 0.3 kcal/mol

* * *

c1cc(-c2ccc([CH:1]3[CH2:2][CH2:3]3)s2)ccn1>>c1cc(-c2ccc([C:1](=[CH2:2])[CH3:3])s2)ccn1
broken C1–H4, C2–C3; formed C3–H4
ΔE -11.4 ± 1.0 kcal/mol; barrier 72.5 ± 2.2 kcal/mol

c1cc(-c2c[cH:1]c([CH:2]3[CH2:3][CH2:4]3)s2)ccn1>>C1=C(c2ccncc2)S/C(=[CH:2]/[CH:3]=[CH2:4])[CH2:1]1
broken C2–C4, C3–H5; formed C1–H5
ΔE 8.5 ± 1.0 kcal/mol; barrier 72.5 ± 1.0 kcal/mol